Computed reactions and their energies (gas phase, electronic energies; relative to separate molecules; machine-learned potential, ±9 kJ/mol)

From CCS/C=C/F.O=NC1=C=[NH+][C-]=N1

| product | reaction energy (kJ/mol) |
|---|---|
| CCSC(CF)C1=C(N=O)N=C=N1 | -210 |
| C[C@H](S/C=C/F)[C@@H]1[NH+]=C=N/C1=N/[O-] | -190 |